Isomers by computed energy, kcal/mol (gas phase, electronic energies; best shapes found; machine-learned potential, ±0.6 kcal/mol)

CSCCC(Cl)CO  0
CSCC(Cl)CCO  0
CSC(CCl)CCO  2

---

C=C[C@H](C)[C@@H](C)C(N)=O  0
CC1=C(N)O[C@H](C)[C@@H]1C  9
C[C@H]1[C@H](C)C1(C)C(=N)O  14
C=CC(C)/C(C)=C(/N)O  26

---

C=C=C1CC1C#N  0
C=C=C=CC=C=N  12
C=C=C1[C@@H]2C(=N)[C@H]12  39
C=C=C1C2=C(N)C12  57

---

C=C(S)C1CSNC1=O  0
CC(=S)C(=C=O)CSN  16
CC1(S)NSCC1=C=O  19
NSCC1=C(S)CC1=O  21
C=C(S)C(=C=O)CSN  26
C=C1SC1(C=O)CSN  33

---

CC#C/C=C(\[O-])CCC(C)=O  0
C=C([O-])CC/C(O)=C/C#CC  14
CC#C/C=C(\O)C/C=C(\C)[O-]  16
CC(=O)CCc1c[c-]c(C)o1  16
C[C-]=C=C/C(O)=C\CC(C)=O  22
C=C=[C-]/C=C(\O)CCC(C)=O  30
CC#C/C=C(/CC[C-]=O)OC  67

---

C=C1CC(C)C1=S  0
C[C@]12C[C@H]1CC2=S  6
C=C1C[C@H]2C[C@@]12S  15
C=C=C(S)CC=C  18
C=CCC1CC1=S  20

---

CC(C)C1=CCC1C  0
C[C@H]1CC[C@@]12C[C@@H]2C  6
CC[C@H](C)C1=C[C@@H]1C  25
CCCCC1=CC1C  26

---

C/C=C/C(=N/C)C(C)=S  0
C=N[C@]1(/C=C/C)S[C@H]1C  1
C=NC(=C=CC)C(C)S  19

---

O=C(O)CC1(Cl)COC1=O  0
C=C1COC(=O)OC1(O)Cl  12
O=C1OC[C@]2(Cl)C[C@]2(O)O1  25
O=C(O)OCC1(Cl)CC1=O  32
O=C(O)OCC1(Cl)C=C1O  42

---

C[C@@H](O)[C@@]1(C)C=NCC1  0
C[C@H]1OCC[C@]1(C)C=N  6
C=C[C@](C)(C=N)[C@@H](C)O  15
C[C@H]1O[C@H](C)C1(C)C=N  20